Calculated reactions, lowest barriers found (gas phase, electronic energies; products in contact; ±4 kJ/mol)

Reactions of C#CC/C([O-])=C\c1ccc(Cl)cc1
- Clc1ccc(/C=C2\C[C-]=CO2)cc1: Ea = 97 kJ/mol   ΔE 78 kJ/mol  (ring closure (ring of 5))
- [CH-]=C=C/C(O)=C\c1ccc(Cl)cc1: Ea = 171 kJ/mol   ΔE 34 kJ/mol  ([1,3] hydrogen shift)
- C#CC/C(O)=[C-]\c1ccc(Cl)cc1: Ea = 254 kJ/mol   ΔE 154 kJ/mol  ([1,3] hydrogen shift)
- Clc1ccc(/C=C2\CO2)cc1.[C-]#C: Ea = 296 kJ/mol   ΔE 286 kJ/mol
- C#CC/C(O)=C\c1[c-]cc(Cl)cc1: Ea = 359 kJ/mol   ΔE 189 kJ/mol  ([1,5] hydrogen shift)